Lowest calculated barriers found (gas phase, no zero-point energy; reactants and products apart; closed-shell steps only; from a machine-learned potential)

reaction, reaction energy, barrier (kcal/mol)
CC1=C(Cl)NCO1>>CC1(C(=N)Cl)CO1  7.9 ± 0.5  60.4 ± 0.5
CC1=C(Cl)NCO1>>CC1OC=[NH+][C-]1Cl  33.3 ± 0.5  65.7 ± 0.5
CC1=C(Cl)NCO1>>CC1(Cl)C=NCO1  -12.8 ± 0.5  74.8 ± 0.5
B/C(C)=N/NC.CC(N)CPO>>[BH2-]=C(C)[NH+](NC)P(O)CC(C)N  -4.5 ± 0.8  22.6 ± 0.8
CC(N)SNCF>>C=NSC(C)N.F  12.2 ± 0.5  41.8 ± 0.5
N=CC1=C(O)CC(CO)O1>>N/C=C1/OC(CO)CC1=O  -15.8 ± 0.7  26.9 ± 0.7
N=CC1=C(O)CC(CO)O1>>N=CC(=O)[C@]1(O)C[C@@H]1CO  8.1 ± 0.7  60.6 ± 2.1
N=CC1=C(O)CC(CO)O1>>N=CC(=O)/C(O)=C\CCO  1.5 ± 0.7  71.7 ± 0.7
N=CC1=C(O)CC(CO)O1>>CC(CO)OC(=C=O)C=N  14.5 ± 0.7  88.5 ± 0.7